Computed reactions and their energies (gas phase, electronic energies; relative to separate molecules; products apart, ions in contact; closed-shell steps only)

C=C(S)/N=C(\C=S)C(=O)N=O

| product | reaction energy (kcal/mol) |
|---|---|
| O=NC(=O)[C@]12N=C(S)C[C@H]1S2 | -29.9 ± 2.1 |
| O=NC(=O)C1=NC(=S)CC1S | -26.8 ± 2.1 |
| C/C(S)=N\C(C#[S+])=C(/[O-])N=O | -11.9 ± 2.1 |

CC12COC1=CO2

| product | reaction energy (kcal/mol) |
|---|---|
| CC1=C(C=O)OC1 | -56.2 ± 0.3 |
| C=C(C)OC=C=O | -53.7 ± 0.3 |
| CC12C=[O+][C-]1CO2 | 16.9 ± 0.3 |

CC1=C(C(C)(C)C)CO1

| product | reaction energy (kcal/mol) |
|---|---|
| C=C(C(C)=O)C(C)(C)C | -24.2 ± 0.4 |
| C=O.CC#CC(C)(C)C | 20.7 ± 0.4 |

CN1CSCC1(C)CS

| product | reaction energy (kcal/mol) |
|---|---|
| CN(C)C(C)(C=S)CS | 21.2 ± 0.6 |
| C=S.CC1CSCN1C | 27.5 ± 0.6 |
| CN(C=S)C(C)(C)CS | -0.9 ± 0.7 |
| CSCN(C)/C(C)=C\S | 15.5 ± 0.6 |
| C=C1CSCN1C.CS | 21.3 ± 0.6 |
| C=NC(C)(CS)CSC | 10.4 ± 0.6 |
| C=C(CS)N(C)CSC | 15.8 ± 0.6 |

N#CCC([O-])/C=C/C1CC1

| product | reaction energy (kcal/mol) |
|---|---|
| CC(=O)/C=C/C1CC1.[C-]#N | -12.0 ± 0.7 |

CC(C)[C@H](Br)[C@H](N)ON

| product | reaction energy (kcal/mol) |
|---|---|
| CC(C)C(Br)C=N.NO | 18.7 ± 0.6 |
| CC(C)(Br)CC(N)ON | -2.0 ± 0.6 |
| CC(C)/C=C(/N)O[NH3+].[Br-] | 55.6 ± 0.7 |

N[C@H]1S[C@H]2C[C@@H]1C/C2=C/F

| product | reaction energy (kcal/mol) |
|---|---|
| N=C[C@H]1C/C(=C/F)[C@@H](S)C1 | 12.3 ± 0.7 |
| N=CSC1CCC/C1=C/F | 10.8 ± 0.7 |

CC[C@H](O)[Si@H]1COC[C@H](O)O1

| product | reaction energy (kcal/mol) |
|---|---|
| CC[C@H](O)[Si@H](O)COCC=O | 4.9 ± 0.8 |
| CC[C@H](O)[Si@@]1(C)OC[C@H](O)O1 | -49.4 ± 0.8 |
| CC[C@H](O)[Si@H]1COC=CO1.O | 16.8 ± 0.8 |
| CC[C@H](O)[Si@H](O)CO/C=C\O | 10.1 ± 0.8 |
| CC[C@H](O)[Si@@H](COC)OC=O | -2.8 ± 0.8 |

CO/C=C/NC(C)C

| product | reaction energy (kcal/mol) |
|---|---|
| C=CC.COCC=N | 18.8 ± 0.6 |
| COC/C=N/C(C)C | -4.3 ± 0.6 |
| C.C/C=N\C=C\OC | 12.7 ± 0.6 |

CC[C@](F)(CON)[C@@](N)(O)Cl

| product | reaction energy (kcal/mol) |
|---|---|
| CCC(F)(CON)C(N)=O.Cl | -8.2 ± 0.8 |
| C/C=C(\CON)C(N)(O)Cl.F | 14.2 ± 0.8 |
| CCC(F)(CON)C(=N)Cl.O | 13.5 ± 0.8 |

CC[SiH](Cl)/C(C)=C(\Cl)CCP

| product | reaction energy (kcal/mol) |
|---|---|
| CC[Si@H](Cl)[C@]1(C)PCC[C@H]1Cl | -20.0 ± 0.8 |

C=C(Cl)C(C)F.CC/C=C(/C)Br

| product | reaction energy (kcal/mol) |
|---|---|
| C/C=C/[C@](C)(Br)[C@](C)(Cl)[C@@H](C)F | -20.4 ± 0.8 |
| CC[C@H](C/C(Cl)=C(\C)F)[C@@H](C)Br | -22.2 ± 0.8 |
| C=C(Br)[C@H](CC)[C@](C)(Cl)[C@H](C)F | -21.0 ± 0.9 |
| CC[C@H](C/C(Cl)=C(/C)F)[C@@H](C)Br | -22.6 ± 0.8 |
| CC[C@H]1C[C@@](Cl)([C@H](C)F)C[C@H]1Br | -41.7 ± 0.8 |